Easiest reactions found, calculated (electronic energies, gas phase; products apart; ±0.6 kcal/mol)

Reactant: CCOC(=C=NC)C=O
Product: CCOC1=CO/C1=N\C
Barrier: 24 kcal/mol
Reaction energy: 12 kcal/mol

Reactant: CCOC(=C=NC)C=O
Product: CCO/C(=C/O)C1=NC1
Barrier: 49 kcal/mol
Reaction energy: 11 kcal/mol

Reactant: CCOC(=C=NC)C=O
Product: C=N[C]/C(=C\O)OCC
Barrier: 49 kcal/mol
Reaction energy: 21 kcal/mol


Reactant: CN[C@H](O)[C@](C)(Br)SC
Product: CN.CSC(C)(Br)C=O
Barrier: 41 kcal/mol
Reaction energy: 17 kcal/mol

Reactant: CN[C@H](O)[C@](C)(Br)SC
Product: C/N=C/C(C)(Br)SC.O
Barrier: 57 kcal/mol
Reaction energy: 12 kcal/mol

Reactant: CN[C@H](O)[C@](C)(Br)SC
Product: CNC=O.CSC(C)Br
Barrier: 61 kcal/mol
Reaction energy: 0 kcal/mol


Reactant: CC/C(CO)=C(/C)C(C)=C=O
Product: C/C=C(CO)\C(C)=C(\C)C=O
Barrier: 27 kcal/mol
Reaction energy: -6 kcal/mol

Reactant: CC/C(CO)=C(/C)C(C)=C=O
Product: C=C(CO)/C(C)=C(/C)C(C)=O
Barrier: 56 kcal/mol
Reaction energy: -6 kcal/mol

Reactant: CC/C(CO)=C(/C)C(C)=C=O
Product: C=C(CC)/C(C)=C(/C)C(=O)O
Barrier: 60 kcal/mol
Reaction energy: -26 kcal/mol

Reactant: CC/C(CO)=C(/C)C(C)=C=O
Product: CC/C(=C/O)C1(C)C(C)=C1O
Barrier: 70 kcal/mol
Reaction energy: 31 kcal/mol

Reactant: CC/C(CO)=C(/C)C(C)=C=O
Product: CC1=C(C)C(CO)CCC1=O
Barrier: 79 kcal/mol
Reaction energy: -31 kcal/mol


Reactant: O=CC1(BCCCl)CO1
Product: C=[O+]/C(=[BH-]/CCCl)C=O
Barrier: 40 kcal/mol
Reaction energy: 18 kcal/mol

Reactant: O=CC1(BCCCl)CO1
Product: ClCCB1OCC12CO2
Barrier: 49 kcal/mol
Reaction energy: -25 kcal/mol

Reactant: O=CC1(BCCCl)CO1
Product: C=CBC1(C=O)CO1.Cl
Barrier: 54 kcal/mol
Reaction energy: 16 kcal/mol

Reactant: O=CC1(BCCCl)CO1
Product: O[C@H]1[C@H](Cl)CB[C@]12CO2
Barrier: 86 kcal/mol
Reaction energy: -6 kcal/mol


Reactant: OC1=C(S)CCN=C1
Product: C=N/C=C(/O)C(=C)S
Barrier: 46 kcal/mol
Reaction energy: 25 kcal/mol

Reactant: OC1=C(S)CCN=C1
Product: OC1=CN=CCC1S
Barrier: 47 kcal/mol
Reaction energy: 3 kcal/mol

Reactant: OC1=C(S)CCN=C1
Product: OC1=CNCC=C1S
Barrier: 54 kcal/mol
Reaction energy: 8 kcal/mol

Reactant: OC1=C(S)CCN=C1
Product: [H][H].[OH+]=C1C=NCC=C1[S-]
Barrier: 63 kcal/mol
Reaction energy: 59 kcal/mol

Reactant: OC1=C(S)CCN=C1
Product: OC1=CNCCC1=S
Barrier: 67 kcal/mol
Reaction energy: -8 kcal/mol

Reactant: OC1=C(S)CCN=C1
Product: OC1=C(S)C[CH-][NH+]=C1
Barrier: 68 kcal/mol
Reaction energy: 27 kcal/mol

Reactant: OC1=C(S)CCN=C1
Product: OC1C=NCCC1=S
Barrier: 68 kcal/mol
Reaction energy: 4 kcal/mol

Reactant: OC1=C(S)CCN=C1
Product: O=C1C=NCCC1S
Barrier: 71 kcal/mol
Reaction energy: -4 kcal/mol


Reactant: CS/C(C)=C/CCl
Product: C=CC(=C)SC.Cl
Barrier: 36 kcal/mol
Reaction energy: 15 kcal/mol

Reactant: CS/C(C)=C/CCl
Product: C=CC(C)(Cl)SC
Barrier: 39 kcal/mol
Reaction energy: 0 kcal/mol

Reactant: CS/C(C)=C/CCl
Product: C=C=CCCl.CS
Barrier: 87 kcal/mol
Reaction energy: 37 kcal/mol